Isomers, calculated energies in kcal/mol (gas phase, no zero-point energy; best shapes found; machine-learned potential, ±0.6 kcal/mol)

CS(=O)(=O)OCc1ccc([N+](=O)[O-])cc1 < CS(=O)(=O)OCc1ccc(ON=O)cc1 < C=S(=O)(O)OCc1ccc([N+](=O)[O-])cc1
0.0, 1.2, 48.5

---

CC1CN=C(CN)S1 < CC/C=N\C(=S)CN < C/C=C/N=C(\S)CN < C=C/N=C(/CN)SC < CC/C=N\C1(S)CN1
0.0, 18.4, 19.7, 24.0, 40.8